Isomers, calculated energies in kcal/mol (electronic energies, gas phase; best shapes found)

| isomer | energy |
|---|---|
| C=C/C=C(\C)N=O | 0.0 |
| C=C/C=C(/C)N=O | 1.0 ± 0.5 |
| CC1=CC(N=O)C1 | 14.1 ± 0.5 |
| CC1(N=O)C=CC1 | 15.8 ± 0.5 |
| C[C@]12C=C[C@H]1N2O | 35.0 ± 0.5 |

| isomer | energy |
|---|---|
| CC(CO)CC(=O)S | 0.0 |
| CC(CO)COC=S | 15.8 ± 0.6 |
| C[C@H](CO)[C@H](O)C=S | 20.2 ± 0.6 |
| C[C@H](CO)[C@@H]1O[C@@H]1S | 32.3 ± 0.6 |

| isomer | energy |
|---|---|
| C/C=C1/NCC(C)(C)N1 | 0.0 |
| CC/C(N=C(C)C)=N/C | 5.4 ± 0.6 |
| C=C(C)/N=C(\CC)NC | 7.1 ± 0.6 |
| CNC1=NC(C)(C)C1C | 9.3 ± 0.6 |
| C/C=C(\N=C(C)C)NC | 11.6 ± 0.6 |
| C=C(C)N/C(=C\C)NC | 16.8 ± 0.6 |

| isomer | energy |
|---|---|
| C/C(O)=C(/C)CCC=O | 0.0 |
| C=COC(C)CC(C)=O | 2.8 ± 0.4 |
| C=COC(C)(C)C(C)=O | 3.7 ± 0.4 |
| C=CO[C@]1(C)C[C@@]1(C)O | 25.3 ± 0.4 |

| isomer | energy |
|---|---|
| N=NC12N=S1N2 | 0.0 |
| N[N-]C12N=S1#[N+]2 | 9.1 ± 0.5 |
| N=NC(=N)N=S | 12.8 ± 2.0 |
| N=[S+]N=C=N[NH-] | 28.3 ± 0.4 |

| isomer | energy |
|---|---|
| COCC(C)(N)C(C)=O | 0.0 |
| COC(C)(OC)C(C)=N | 12.3 ± 0.6 |
| CO[C@]1(C)OC[C@]1(C)N | 12.9 ± 0.6 |

| isomer | energy |
|---|---|
| OC1=NC=C([SiH3])C1F | 0.0 |
| OC1N=C([SiH3])C=C1F | 12.1 ± 0.6 |
| O/C=N/C=C=C(F)[SiH3] | 32.9 ± 0.6 |
| O=CN1/C(=C/F)C1[SiH3] | 41.0 ± 0.6 |
| O=CNC([SiH3])C#CF | 41.3 ± 0.6 |
| O/C=N/C([SiH3])C#CF | 50.9 ± 0.6 |

| isomer | energy |
|---|---|
| CC1CCC=C(C=S)O1 | 0.0 |
| CC1CC=C/C(=C\S)O1 | 2.2 ± 0.6 |
| C/C=C/CCC(=O)C=S | 10.7 ± 0.6 |
| C/C=C\CCC(=O)C=S | 11.4 ± 0.6 |
| C=CCCCC(=O)C=S | 12.6 ± 0.6 |

| isomer | energy |
|---|---|
| SCCC1CC(S)=CO1 | 0.0 |
| OC(/C=C\C=S)CCS | 10.3 ± 0.6 |
| OC(/C=C1/CS1)CCS | 17.2 ± 0.6 |
| S/C=C\[C@H]1O[C@H]1CCS | 24.1 ± 0.6 |
| OC(C=C=CS)CCS | 25.4 ± 0.6 |

| isomer | energy |
|---|---|
| C[C@H]1SSC[C@]1(C)S | 0.0 |
| CC(=S)C(C)(S)CS | 16.2 ± 0.6 |
| C=CC(C)(S)CSS | 18.3 ± 0.6 |
| C=C(C)C(C)S(=S)S | 25.2 ± 0.6 |